Computed barriers for different R in [R]C(C=C)N=C=O (loss of acetylene) (gas phase, no zero-point energy; products apart; closed-shell steps only; lowest routes found; machine-learned potential, ±3 kJ/mol)

R = chloromethyl: C=CC(CCl)N=C=O → C#C.O=C/N=C\CCl

barrier, reaction energy (kJ/mol)
- 2-thienyl  344  221
- ethynyl  349  226
- trifluoromethoxy  354  224
- cyclopropyl  354  227
- dihydroxyboryl  357  242
- chloromethyl  364  244
- methoxymethyl  371  243